Calculated reactions, lowest barriers found (gas phase, no zero-point energy; products apart; ±0.7 kcal/mol)

C[C@@H]1CO[C@]1(ON)SCN
→ C=N.C[C@@H]1CO[C@@]1(S)ON: reaction energy 22.4 kcal/mol, barrier 39.5 kcal/mol